Computed reactions and barriers (gas phase, no zero-point energy; reactants and products apart; closed-shell steps only; from a machine-learned potential)

reactant: C=CN1C[C@@:1](CO)(N=S)[C@H:2]1C
product: C=C/[N+](C/[C:1](CO)=N\[S-])=[CH:2]\C
bonds: broken C1–C2
reaction energy: 20 ± 9 kJ/mol
barrier: 85 ± 9 kJ/mol

reactant: OC[C@@]1(N=S)C[N:2](C=[CH2:1])[C@@H:3]1[CH3:4]
product: OCC(C/[N:2]=C/[CH3:1])(N=S)[CH:3]=[CH2:4]
bonds: broken N2–C3, C4–H5; formed C1–H5
reaction energy: -24 ± 9 kJ/mol
barrier: 197 ± 9 kJ/mol

reactant: OC[C@@]1(N=S)C[N:2](C=[CH2:1])[C@@H:3]1[CH3:4]
product: OCC(C/[N:2]=C\[CH3:1])(N=S)[CH:3]=[CH2:4]
bonds: broken N2–C3, C4–H5; formed C1–H5
reaction energy: -11 ± 9 kJ/mol
barrier: 199 ± 9 kJ/mol

reactant: C=CN1C[C@@](C[OH:1])([N:2]=[S:3])[C@H]1C
product: C=CN1C[C@]2(C[O:1][S:3][NH:2]2)[C@H]1C
bonds: broken O1–H4; formed O1–S3, N2–H4
reaction energy: -56 ± 9 kJ/mol
barrier: 205 ± 9 kJ/mol

reactant: C=C[N:1]1C[C@@](CO)(N=[S:2])[C@H:3]1C
product: C=C[N-:1]C[C@@]1(CO)N=[S+:2][C@H:3]1C
bonds: broken N1–C3; formed S2–C3
reaction energy: 69 ± 9 kJ/mol
barrier: 226 ± 9 kJ/mol

reactant: C=C[N:1]1[C@H](C)[C@](CO)(N=[S:3])[CH2:2]1
product: C=C[N-:1][C@H](C)[C@]1(CO)N=[S+:3][CH2:2]1
bonds: broken N1–C2; formed C2–S3
reaction energy: 75 ± 9 kJ/mol
barrier: 238 ± 9 kJ/mol

reactant: C1=CC1N=[C:2]=[CH2:1].FC1=NOC[NH:3]1
product: FC1=NOC[N:3]1/[C:2](=N\C1C=C1)[CH3:1]
bonds: broken N3–H4; formed C1–H4, C2–N3
reaction energy: -133 ± 4 kJ/mol
barrier: 80 ± 4 kJ/mol

reactant: C=[C:1]=[N:2]C1C=C1.FC1=[N:3]OC[NH:4]1
product: C=[C:1]([NH:2]C1C=C1)[N:3]1OC[N:4]=C1F
bonds: broken N4–H5; formed C1–N3, N2–H5
reaction energy: -100 ± 4 kJ/mol
barrier: 106 ± 4 kJ/mol

reactant: C=C=NC1[CH:1]=[CH:2]1.FC1=[N:3]OC[NH:4]1
product: C=C=N[C@@H]1[CH2:1][C@H:2]1[N:3]1OC[N:4]=C1F
bonds: broken N4–H5; formed C1–H5, C2–N3
reaction energy: -191 ± 4 kJ/mol
barrier: 110 ± 4 kJ/mol

reactant: C1=CC1N=[C:2]=[CH2:1].FC1=[N:3]OC[NH:4]1
product: FC1=[N:4]CO[N:3]1[CH2:1]/[CH:2]=N/C1C=C1
bonds: broken N4–H5; formed C1–N3, C2–H5
reaction energy: -114 ± 4 kJ/mol
barrier: 177 ± 4 kJ/mol

reactant: F/C(=C1\CCOC[CH:2]1[Br:3])[CH3:1]
product: FC(C1=[CH:2]COCC1)=[CH2:1].[BrH:3]
bonds: broken C1–H4, C2–Br3; formed Br3–H4
reaction energy: 81 ± 3 kJ/mol
barrier: 146 ± 3 kJ/mol

reactant: C/C(F)=C1/CCO[CH2:1][CH:2]1[Br:3]
product: C/C(F)=C1/CCO[CH:1]=[CH:2]1.[BrH:3]
bonds: broken C1–H4, C2–Br3; formed Br3–H4
reaction energy: 52 ± 3 kJ/mol
barrier: 188 ± 3 kJ/mol

reactant: BrC1COCC/C1=[C:2](/[CH3:1])[F:3]
product: BrC1COCCC1=[C:2]=[CH2:1].[FH:3]
bonds: broken C1–H4, C2–F3; formed F3–H4
reaction energy: 117 ± 3 kJ/mol
barrier: 327 ± 3 kJ/mol

reactant: C/C(F)=C1\C(Br)C[O:3][CH2:2][CH2:1]1
product: C/C(F)=C(\C(Br)C[OH:3])[CH:1]=[CH2:2]
bonds: broken C1–H4, C2–O3; formed O3–H4
reaction energy: 58 ± 3 kJ/mol
barrier: 332 ± 3 kJ/mol

reactant: C/C(F)=C1/CC[O:1][CH2:2][CH:3]1Br
product: C/C(F)=C(/CC[OH:1])[C:3](Br)=[CH2:2]
bonds: broken O1–C2, C3–H4; formed O1–H4
reaction energy: 57 ± 3 kJ/mol
barrier: 344 ± 3 kJ/mol

reactant: OC[C@H]1CC(=[O:1])[CH2:2][C@@H:3]1[OH:4]
product: OCC(CC([OH:1])=[CH2:2])[CH:3]=[O:4]
bonds: broken C2–C3, O4–H5; formed O1–H5
reaction energy: 69 ± 2 kJ/mol
barrier: 209 ± 2 kJ/mol

reactant: O=C1C[C@H](CO)[C@@H:2]([OH:3])[CH2:1]1
product: O=C1CC(CO)[CH:2]=[CH:1]1.[OH2:3]
bonds: broken C1–H4, C2–O3; formed O3–H4
reaction energy: 37 ± 2 kJ/mol
barrier: 258 ± 2 kJ/mol

reactant: O=C1C[C@H:1]([OH:2])[C@@H:3](CO)C1
product: O=C1C[CH:1]=[C:3](CO)C1.[OH2:2]
bonds: broken C1–O2, C3–H4; formed O2–H4
reaction energy: 49 ± 2 kJ/mol
barrier: 306 ± 2 kJ/mol

reactant: O[C@H]1CC(=[O:1])[CH2:4][C@@H:2]1[CH2:3]O
product: OC(CC([OH:1])=[CH2:4])/[CH:2]=[CH:3]/O
bonds: broken C2–C4, C3–H5; formed O1–H5
reaction energy: 91 ± 2 kJ/mol
barrier: 311 ± 2 kJ/mol

reactant: OC[C@H]1CC(=[O:1])[CH2:2][C@@H]1O
product: OC[C@H]1CC([OH:1])=[CH:2][C@@H]1O
bonds: broken C2–H3; formed O1–H3
reaction energy: 44 ± 2 kJ/mol
barrier: 325 ± 2 kJ/mol

reactant: O=C1C[C@H:1]([OH:2])[C@@H:3](CO)C1
product: O=C(C[CH:1]=[O:2])C[CH2:3]CO
bonds: broken C1–C3, O2–H4; formed C3–H4
reaction energy: 41 ± 2 kJ/mol
barrier: 378 ± 2 kJ/mol

reactant: C=C(C)C(NN)[CH:1]([OH:2])[OH:3]
product: C=C(C)C(NN)[CH:1]=[O:3].[OH2:2]
bonds: broken C1–O2, O3–H4; formed O2–H4
reaction energy: 59 ± 3 kJ/mol
barrier: 183 ± 3 kJ/mol

reactant: CC(=[CH2:1])[CH:2](NN)[CH:3](O)[OH:4]
product: CC([CH3:1])=[CH:2]NN.O[CH:3]=[O:4]
bonds: broken C2–C3, O4–H5; formed C1–H5
reaction energy: 6 ± 3 kJ/mol
barrier: 192 ± 3 kJ/mol

reactant: C=C(C)[CH:1]([NH:2][NH2:3])[CH:4](O)[OH:5]
product: C=C(C)[CH:1]=[NH:2].O[CH:4]=[O:5].[NH3:3]
bonds: broken C1–C4, N2–N3, O5–H6; formed N3–H6
reaction energy: -49 ± 3 kJ/mol
barrier: 243 ± 3 kJ/mol

reactant: C=C(C)[CH:1](NN)[CH:2](O)[OH:3]
product: C=C(C)/[C:1](NN)=[CH:2]/O.[OH2:3]
bonds: broken C1–H4, C2–O3; formed O3–H4
reaction energy: 50 ± 3 kJ/mol
barrier: 280 ± 3 kJ/mol

reactant: C=C(C)[CH:1](C(O)O)[NH:2][NH2:3]
product: C=C(C)[C:1](C(O)O)=[NH:2].[NH3:3]
bonds: broken C1–H4, N2–N3; formed N3–H4
reaction energy: -59 ± 3 kJ/mol
barrier: 285 ± 3 kJ/mol

reactant: CN/C([SiH3])=N\C(=[CH2:1])[NH:2][SiH3]
product: CN/C([SiH3])=N\C([CH3:1])=[N:2]/[SiH3]
bonds: broken N2–H3; formed C1–H3
reaction energy: -20 ± 3 kJ/mol
barrier: 253 ± 3 kJ/mol

reactant: [SiH3]NC(/N=C(/[SiH3])[NH:2][CH3:3])=[CH2:1]
product: [SiH3]N/C(=N/C([SiH3])=[NH:2])[CH2:1][CH3:3]
bonds: broken N2–C3; formed C1–C3
reaction energy: -71 ± 3 kJ/mol
barrier: 255 ± 3 kJ/mol

reactant: P[C:1]1([Cl:2])CC[NH:3]1
product: P[C:1]1=[N:3]CC1.[ClH:2]
bonds: broken C1–Cl2, N3–H4; formed Cl2–H4
reaction energy: 64 ± 2 kJ/mol
barrier: 79 ± 2 kJ/mol

reactant: C1C[C:2]([PH2:1])([Cl:3])N1
product: C1C[C:2](=[PH:1])N1.[ClH:3]
bonds: broken P1–H4, C2–Cl3; formed Cl3–H4
reaction energy: 49 ± 2 kJ/mol
barrier: 88 ± 2 kJ/mol

reactant: P[C:1]1([Cl:2])NC[CH2:3]1
product: P[C:1]1=[CH:3]CN1.[ClH:2]
bonds: broken C1–Cl2, C3–H4; formed Cl2–H4
reaction energy: 102 ± 2 kJ/mol
barrier: 129 ± 2 kJ/mol

reactant: Cl[C:2]1([PH2:1])CC[NH:3]1
product: Cl[C:2](CC[NH2:3])=[PH:1]
bonds: broken P1–H4, C2–N3; formed N3–H4
reaction energy: -29 ± 2 kJ/mol
barrier: 190 ± 2 kJ/mol

reactant: P[C:1]1([Cl:2])C[CH2:3]N1
product: P[C@H:1]1C[C@H:3]([Cl:2])N1
bonds: broken C1–Cl2, C3–H4; formed C1–H4, Cl2–C3
reaction energy: -1 ± 2 kJ/mol
barrier: 204 ± 2 kJ/mol

reactant: Cl[C:2]1([PH2:1])CC[NH:3]1
product: Cl[C:2]1=[N:3]CC1.[PH3:1]
bonds: broken P1–C2, N3–H4; formed P1–H4
reaction energy: 82 ± 2 kJ/mol
barrier: 253 ± 2 kJ/mol

reactant: C/C(C(F)=[CH2:1])=C(\C)[BH:2]S
product: CC(=C(\F)[CH3:1])/C(C)=[B:2]/S
bonds: broken B2–H3; formed C1–H3
reaction energy: 83 ± 3 kJ/mol
barrier: 115 ± 3 kJ/mol

reactant: C/C(C(F)=[CH2:1])=[C:2](\C)B[SH:3]
product: C/C(=C(\F)[CH3:1])[C:2]1(C)B[S:3]1
bonds: broken S3–H4; formed C1–H4, C2–S3
reaction energy: 28 ± 3 kJ/mol
barrier: 158 ± 3 kJ/mol

reactant: C/C(C(F)=[CH2:1])=[C:2](\C)B[SH:3]
product: C/C(=C(/F)[CH3:1])[C:2]1(C)B[S:3]1
bonds: broken S3–H4; formed C1–H4, C2–S3
reaction energy: 27 ± 3 kJ/mol
barrier: 188 ± 3 kJ/mol

reactant: C/C(C(F)=[CH2:1])=C(/BS)[CH3:2]
product: C/C(C(BS)=[CH2:2])=C(\F)[CH3:1]
bonds: broken C2–H3; formed C1–H3
reaction energy: -7 ± 3 kJ/mol
barrier: 278 ± 3 kJ/mol